Calculated reactions, lowest barriers found (gas phase, electronic energies; reactants and products apart; from a machine-learned potential)

{"reactant": "NCCC(=O)Cl.[SiH4]", "reactions_kj_mol": [{"product": "NCCC(Cl)O[SiH3]", "barrier": 165, "reaction_energy": -139, "error": 2, "type": "addition"}, {"product": "O=C(Cl)CCN[SiH3].[H][H]", "barrier": 185, "reaction_energy": -26, "error": 2}]}


{"reactant": "C#CC(=N)OC.CC1C=CNO1", "reactions_kj_mol": [{"product": "C#C[C@@](N)(OC)[C@H]1C=NO[C@@H]1C", "barrier": 111, "reaction_energy": -114, "error": 4, "type": "addition"}, {"product": "COC(=N)/C=C/[C@@H]1C=NO[C@H]1C", "barrier": 127, "reaction_energy": -243, "error": 4, "type": "addition"}]}


{"reactant": "CBC.Nc1ccc(CC(=O)Cl)cc1", "reactions_kj_mol": [{"product": "CB(C)OC(Cl)Cc1ccc(N)cc1", "barrier": 30, "reaction_energy": -201, "error": 4, "type": "addition"}, {"product": "CBCC1C=C(CC(=O)Cl)CC=C1N", "barrier": 260, "reaction_energy": 49, "error": 4, "type": "addition"}]}


{"reactant": "O=C(O)CC(=O)Cl.[SiH4]", "reactions_kj_mol": [{"product": "O=CCC(=O)O.[SiH3]Cl", "barrier": 158, "reaction_energy": -110, "error": 3}, {"product": "O=C(Cl)CC(O)O[SiH3]", "barrier": 162, "reaction_energy": -113, "error": 2, "type": "addition"}, {"product": "O=C(O)CC(Cl)O[SiH3]", "barrier": 172, "reaction_energy": -156, "error": 2, "type": "addition"}, {"product": "O=C(Cl)CC(=O)O[SiH3].[H][H]", "barrier": 199, "reaction_energy": -64, "error": 2}]}


{"reactant": "O.O=C(Cl)CC1CC1", "reactions_kj_mol": [{"product": "Cl.O=C(O)CC1CC1", "barrier": 89, "reaction_energy": -35, "error": 2}, {"product": "OC(O)(Cl)CC1CC1", "barrier": 169, "reaction_energy": -19, "error": 2, "type": "addition"}, {"product": "CC1CC1.O=C(O)Cl", "barrier": 342, "reaction_energy": 3, "error": 2}]}


{"reactant": "CB(C)CC(O)=C=CCF", "reactions_kj_mol": [{"product": "CB(C)CC(=O)/C=C\\CF", "barrier": 193, "reaction_energy": -111, "error": 3, "type": "[1,3] hydrogen shift"}, {"product": "C=C=C=C(O)CB(C)C.F", "barrier": 307, "reaction_energy": 61, "error": 3, "type": "loss of hydrogen fluoride"}, {"product": "C#CC(=O)CB(C)C.CF", "barrier": 347, "reaction_energy": 68, "error": 3, "type": "loss of fluoromethane"}]}


{"reactant": "B/C(Br)=C\\C.COC(O)(O)Br", "reactions_kj_mol": [{"product": "C/C=C(/Br)[BH2-][OH2+].COC(=O)Br", "barrier": 167, "reaction_energy": -78, "error": 3}]}


{"reactant": "NC[C@@H]1CC(=O)[C@]1(O)F", "reactions_kj_mol": [{"product": "NC[C@@H]1C[C@]1(O)C(=O)F", "barrier": 165, "reaction_energy": -5, "error": 3}, {"product": "F.NCC1CC(=O)C1=O", "barrier": 185, "reaction_energy": 41, "error": 3, "type": "loss of hydrogen fluoride"}]}